Hydrogen shift, carried by another molecule, calculated barrier and reaction energy (electronic energies, gas phase; reactants and products apart; closed-shell steps only; ±0.8 kcal/mol)

barrier, reaction energy in kcal/mol
S=C=NC1CC1.Sc1[c-][nH+][nH]c1>>S=C=NC1CC1.SC1[C]NN=C1  35.6  3.5
COC1=NOC1.NN/C=C(/N)S>>COC1=NOC1.N[NH2+]/C=C(/N)[S-]  28.0  5.1
S=C1CN=CO1.SC1N=CCS1>>SC1N=CCS1.Sc1cnco1  20.0  -1.8
C=NC(S)CS.OCC1=C(O)C1>>C=NC(S)CS.O=C1CC1CO  13.7  -21.4
C=NCC#CN.NOCCCS>>C=NCC=C=N.NOCCCS  60.1  -10.6